Calculated reactions, lowest barriers found (gas phase, no zero-point energy; reactants and products apart; closed-shell steps only; machine-learned potential)

CC1CCC[SiH2][SiH2]1
- C/C=C\CC[SiH2][SiH3]: barrier 80.0 ± 0.5 kcal/mol, ΔE 22.7 ± 0.5 kcal/mol
- CCCCC[SiH]=[SiH2]: barrier 86.4 ± 0.5 kcal/mol, ΔE 39.4 ± 0.5 kcal/mol
- CCCC(C)[SiH]=[SiH2]: barrier 86.9 ± 0.5 kcal/mol, ΔE 40.2 ± 0.5 kcal/mol
- C=C[SiH2][SiH2]CCC: barrier 96.6 ± 0.5 kcal/mol, ΔE 18.1 ± 0.5 kcal/mol

---

C=C=CC(C)F.C=CCC1=NC1
- C=CCC1CN1C(=C)/C=C(\C)F: barrier 32.3 ± 0.8 kcal/mol, ΔE -43.1 ± 0.8 kcal/mol
- C=C[C@@H](C/C=C\C1=NC1)[C@H](C)F: barrier 33.3 ± 0.8 kcal/mol, ΔE -39.4 ± 0.8 kcal/mol

---

NC1C=CCCS1
- N=C/C=C\CCS: barrier 47.1 ± 2.1 kcal/mol, ΔE 15.2 ± 0.5 kcal/mol
- C1=CCSC=C1.N: barrier 55.9 ± 0.5 kcal/mol, ΔE 11.4 ± 0.5 kcal/mol
- N/C=C/C=C\CS: barrier 58.3 ± 0.5 kcal/mol, ΔE 12.6 ± 0.5 kcal/mol
- N/C=C/CCC=S: barrier 60.7 ± 0.5 kcal/mol, ΔE 16.6 ± 0.5 kcal/mol
- C=C/C=C\C(N)S: barrier 81.6 ± 0.5 kcal/mol, ΔE 18.8 ± 0.5 kcal/mol
- C1CS[C@@H]2N[C@@H]2C1: barrier 82.5 ± 0.5 kcal/mol, ΔE 13.0 ± 0.5 kcal/mol
- NCC1=CCCS1: barrier 96.6 ± 0.5 kcal/mol, ΔE 0.3 ± 0.5 kcal/mol

---

O=C=C/C=C\c1ccncc1
- O=C1C=CC=C2C=CN=CC12: barrier 18.3 ± 0.8 kcal/mol, ΔE -2.4 ± 0.8 kcal/mol